Calculated start, saddle point and product (electronic energies, gas phase; ±0.5 kcal/mol)

C=CCO/C=C\C(C)(C)C → C=CCC(C=O)C(C)(C)C ([3,3] sigmatropic shift)

26
reactant, positions in Å
C -3.162 2.974 -0.918
C -3.003 1.749 -0.419
C -2.368 0.627 -1.178
O -1.315 0.003 -0.446
C -0.227 0.803 -0.255
C 0.968 0.379 0.164
C 1.480 -0.999 0.495
C 2.737 -1.242 -0.345
C 1.867 -1.026 1.977
C 0.479 -2.118 0.220
H -3.649 3.757 -0.356
H -2.815 3.218 -1.914
H -3.345 1.512 0.582
H -1.998 0.982 -2.143
H -3.088 -0.169 -1.356
H -0.393 1.858 -0.441
H 1.695 1.175 0.290
H 3.484 -0.468 -0.163
H 3.181 -2.208 -0.097
H 2.495 -1.238 -1.408
H 2.595 -0.247 2.205
H 0.993 -0.869 2.609
H 2.309 -1.991 2.234
H -0.429 -1.998 0.808
H 0.195 -2.146 -0.831
H 0.936 -3.074 0.480

26
transition state, 35 kcal/mol above the reactant
C -1.276 1.415 -1.063
C -2.522 1.176 -0.533
C -2.886 -0.114 -0.171
O -1.678 -0.430 1.431
C -0.839 0.529 1.482
C 0.312 0.659 0.726
C 1.143 -0.424 0.069
C 2.000 0.188 -1.041
C 2.084 -0.945 1.168
C 0.360 -1.615 -0.483
H -0.912 2.421 -1.217
H -0.747 0.626 -1.573
H -3.086 2.005 -0.124
H -2.418 -0.959 -0.653
H -3.820 -0.304 0.335
H -1.114 1.420 2.062
H 0.873 1.568 0.927
H 2.601 1.014 -0.659
H 2.678 -0.563 -1.448
H 1.390 0.568 -1.862
H 2.669 -0.132 1.599
H 1.513 -1.417 1.965
H 2.775 -1.680 0.750
H -0.282 -2.050 0.279
H -0.259 -1.340 -1.337
H 1.067 -2.371 -0.828

26
product, -17 kcal/mol relative to the reactant
C -1.103 0.456 -0.794
C -2.202 1.442 -0.540
C -3.502 1.164 -0.626
O -0.861 -1.482 1.941
C -0.982 -0.358 1.514
C -0.156 0.275 0.415
C 1.178 -0.429 0.084
C 1.993 0.461 -0.858
C 1.994 -0.608 1.366
C 0.962 -1.788 -0.582
H -0.510 0.804 -1.640
H -1.533 -0.507 -1.076
H -1.892 2.448 -0.278
H -3.845 0.169 -0.880
H -4.254 1.918 -0.445
H -1.782 0.295 1.906
H 0.089 1.282 0.780
H 2.157 1.448 -0.422
H 2.969 0.008 -1.034
H 1.515 0.590 -1.829
H 2.114 0.346 1.885
H 1.524 -1.314 2.045
H 2.989 -0.979 1.122
H 0.386 -2.453 0.059
H 0.444 -1.687 -1.537
H 1.928 -2.254 -0.781

Changing bonds at start, saddle and product (Å; atoms numbered as listed): C3–O4 1.43, 2.03, 4.53; C1–C6 5.00, 2.51, 1.55